Lowest calculated barriers found (gas phase, electronic energies; products apart, ions in contact; closed-shell steps only)

From N/C=C(\CN)SNS

| product | reaction energy (eV) | barrier (eV) |
|---|---|---|
| N/C=C(/[S-])CN.N=[SH+] | 1.40 ± 0.09 | 1.59 ± 0.09 |
| N=CC(=S)CN.NS | 0.64 ± 0.02 | 2.22 ± 0.03 |

From C#C/C(NC)=C(/C)N

| product | reaction energy (eV) | barrier (eV) |
|---|---|---|
| C=C=C(NC)C(C)=N | -0.16 ± 0.02 | 1.85 ± 0.02 |
| C=C=C=C(C)N.C=N | 1.18 ± 0.02 | 2.26 ± 0.03 |
| C=C=C(NC)C(=C)N | 0.02 ± 0.02 | 2.98 ± 0.03 |

From C=C(CO)C(N)/C=C/N

| product | reaction energy (eV) | barrier (eV) |
|---|---|---|
| N[C@@H]1C/C(=C/O)[C@H](N)C1 | -0.85 ± 0.03 | 2.61 ± 0.09 |
| C=C(CO)[C@@H]1N[C@H]1CN | 0.70 ± 0.03 | 3.84 ± 0.03 |

From C=C1O[C@@H](C)C[C@@H]1C

| product | reaction energy (eV) | barrier (eV) |
|---|---|---|
| C=CCC(C)C(C)=O | 0.09 ± 0.01 | 2.42 ± 0.01 |
| C=CCC(C)C(=C)O | 0.61 ± 0.01 | 2.93 ± 0.01 |
| CC1=[O+][C-](C)CC1C | 1.97 ± 0.01 | 3.59 ± 0.02 |
| C=C=C(C)CC(C)O | 1.16 ± 0.01 | 3.90 ± 0.02 |
| C[C@@H]1O[C@@]2(C)[C@@H]1[C@@H]2C | 1.40 ± 0.01 | 4.12 ± 0.09 |